Computed barriers and reaction energies (electronic energies, gas phase; reactants and products apart; closed-shell steps only; machine-learned potential)

reactant: C[O:3][C:2](C1(C#N)CCCN1)=[CH2:1]
product: C[OH:3].N#CC1([C:2]#[CH:1])CCCN1
bonds: broken C1–H4, C2–O3; formed O3–H4
barrier: 81.4 ± 0.8 kcal/mol
reaction energy: 37.9 ± 0.8 kcal/mol

reactant: C=C(OC)C1(C#N)C[CH2:1][CH2:2][NH:3]1
product: C=C(OC)C(C#N)(C[CH3:1])[N:3]=[CH2:2]
bonds: broken C1–C2, N3–H4; formed C1–H4
barrier: 104.1 ± 0.8 kcal/mol
reaction energy: 12.2 ± 0.8 kcal/mol

reactant: C=C(OC)[C:1]1(C#N)[CH2:2]CC[NH:3]1
product: C=C(OC)/[C:1](C#N)=[N:3]\CC[CH3:2]
bonds: broken C1–C2, N3–H4; formed C2–H4
barrier: 111.0 ± 0.8 kcal/mol
reaction energy: 13.2 ± 0.8 kcal/mol

reactant: COC1([C:2](F)([CH2:1]C)[F:3])CC1
product: COC1(/[C:2](F)=[CH:1]/C)CC1.[FH:3]
bonds: broken C1–H4, C2–F3; formed F3–H4
barrier: 66.5 ± 0.7 kcal/mol
reaction energy: 22.2 ± 0.7 kcal/mol

reactant: CCC(F)(F)[C:1]1(OC)[CH2:2][CH2:3]1
product: CCC(F)(F)/[C:1](OC)=[CH:2]\[CH3:3]
bonds: broken C1–C3, C2–H4; formed C3–H4
barrier: 73.9 ± 2.1 kcal/mol
reaction energy: -6.0 ± 0.7 kcal/mol

reactant: C=[C:1]=C1CCC[C@H:2]([OH:3])[C@@H:4]1OC
product: C=[CH:1]/C(CCC[CH:2]=[O:3])=[CH:4]\OC
bonds: broken C2–C4, O3–H5; formed C1–H5
barrier: 45.8 ± 0.5 kcal/mol
reaction energy: 0.5 ± 0.4 kcal/mol

reactant: C=[C:1]=C1CCC[C@H](O)[C@@H:2]1[O:3][CH3:4]
product: C=[CH:1]C1=[CH:2]C(O)CCC1.[O:3]=[CH2:4]
bonds: broken C2–O3, C4–H5; formed C1–H5
barrier: 46.3 ± 0.4 kcal/mol
reaction energy: -0.7 ± 0.5 kcal/mol

reactant: C=C=C1CC[CH2:1][C@H:2]([OH:3])[C@@H]1OC
product: C=C=C(CC[CH3:1])C(OC)[CH:2]=[O:3]
bonds: broken C1–C2, O3–H4; formed C1–H4
barrier: 98.7 ± 0.4 kcal/mol
reaction energy: 16.6 ± 0.4 kcal/mol

reactant: C=C=C1CCC[C@H:1]([OH:2])[C@@H:3]1OC
product: C=C=C(CCC[CH:1]=[O:2])[CH2:3]OC
bonds: broken C1–C3, O2–H4; formed C3–H4
barrier: 103.2 ± 0.5 kcal/mol
reaction energy: 16.1 ± 0.5 kcal/mol

reactant: C1C(N=[NH:3])=[CH:4]1.CC[C:2](NC)=[CH2:1]
product: CC[C@:2]1(NC)[CH2:1][NH:3]N=C2C[C@@H:4]21
bonds: formed C1–N3, C2–C4
barrier: 21.7 ± 0.8 kcal/mol
reaction energy: -42.1 ± 0.8 kcal/mol

reactant: C=C(NC)[CH2:1]C.N=N[C:2]1=[CH:3]C1
product: C=C(NC)[CH:1](C)[C:2]1(N=N)C[CH2:3]1
bonds: broken C1–H4; formed C1–C2, H4–C3
barrier: 39.1 ± 2.1 kcal/mol
reaction energy: -55.9 ± 0.8 kcal/mol

reactant: O=NC#CC(O)C1=C[CH2:1][O:2]1
product: O=NC#CC(O)C(C=[CH2:1])=[O:2]
bonds: broken C1–O2
barrier: 26.4 ± 0.7 kcal/mol
reaction energy: -30.3 ± 0.7 kcal/mol

reactant: OC([C:2]#CN=[O:1])[C:3]1=[CH:4]CO1
product: O[C@@H]1[C:2]2=C=N[O:1][C@@H:4]3CO[C@:3]123
bonds: formed O1–C4, C2–C3
barrier: 33.7 ± 0.7 kcal/mol
reaction energy: 12.2 ± 0.7 kcal/mol

reactant: O=N[C:1]#[C:2]C(O)[C:3]1=C[CH2:4]O1
product: O=N/[CH:1]=[C:2]1\[C@@H](O)[C@:3]12C=[CH:4]O2
bonds: broken C4–H5; formed C1–H5, C2–C3
barrier: 45.3 ± 0.7 kcal/mol
reaction energy: -0.8 ± 0.7 kcal/mol

reactant: O[CH:2](C#CN=[O:1])C1=CCO1
product: O[C:2](=C=C=N[OH:1])C1=CCO1
bonds: broken C2–H3; formed O1–H3
barrier: 52.8 ± 0.7 kcal/mol
reaction energy: -22.9 ± 0.7 kcal/mol

reactant: C(N=[O:1])#[C:2]C(C1=CCO1)[OH:3]
product: C(=N[OH:1])=[C:2]1C(C2=CCO2)[O:3]1
bonds: broken O3–H4; formed O1–H4, C2–O3
barrier: 53.6 ± 0.7 kcal/mol
reaction energy: 0.4 ± 0.7 kcal/mol

reactant: O=NC#CC([OH:1])[C:2]1=[CH:3]CO1
product: O=NC#C[C@H]1[O:1][C@@:2]12OC[CH2:3]2
bonds: broken O1–H4; formed O1–C2, C3–H4
barrier: 58.7 ± 0.7 kcal/mol
reaction energy: -1.2 ± 0.7 kcal/mol

reactant: Nc1ccc([CH2:1][S:2](=O)(=O)[Cl:3])cc1
product: Nc1ccc([CH:1]=[S:2](=O)=O)cc1.[ClH:3]
bonds: broken C1–H4, S2–Cl3; formed Cl3–H4
barrier: 56.3 ± 0.8 kcal/mol
reaction energy: 35.0 ± 0.8 kcal/mol

reactant: Nc1cc[c:2]([CH2:1]S(=O)(=O)Cl)[cH:3]c1
product: NC1=C[C@H:3]2[C@@H:1](S(=O)(=O)Cl)[C@H:2]2C=C1
bonds: broken C1–H4; formed C1–C3, C2–H4
barrier: 79.5 ± 0.9 kcal/mol
reaction energy: 41.1 ± 0.8 kcal/mol

reactant: O=S(=O)(Cl)Cc1ccc([NH2:2])[cH:1]c1
product: O=S(=O)(Cl)CC1=C[CH2:1]C(=[NH:2])C=C1
bonds: broken N2–H3; formed C1–H3
barrier: 81.4 ± 0.8 kcal/mol
reaction energy: 28.9 ± 0.8 kcal/mol

reactant: O=S(=O)(Cl)Cc1cc[c:2]([NH2:3])[cH:1]c1
product: O=S(=O)(Cl)CC1=C[C@@H:1]2[C@H:2](C=C1)[NH:3]2
bonds: broken N3–H4; formed C1–N3, C2–H4
barrier: 89.4 ± 2.2 kcal/mol
reaction energy: 45.3 ± 0.8 kcal/mol

reactant: O=S(=O)(Cl)C[c:1]1ccc([NH2:2])cc1
product: O=S(=O)(Cl)C[CH:1]1C=CC(=[NH:2])C=C1
bonds: broken N2–H3; formed C1–H3
barrier: 109.4 ± 0.9 kcal/mol
reaction energy: 28.8 ± 0.8 kcal/mol

reactant: NCC(F)(F)[OH:1].O/[C:2](N1NO1)=[CH:3]\F
product: NCC(F)(F)[O:1][C@@H:3](F)[C@H:2](O)N1NO1
bonds: broken O1–H4; formed O1–C3, H4–C2
barrier: 60.1 ± 0.9 kcal/mol
reaction energy: -18.8 ± 0.9 kcal/mol

reactant: CPC(C)=C=[NH:3].O=[C:1]1C2N[N:2]21
product: CPC(C)=C=[N:3][C:1](=O)C1N[NH:2]1
bonds: broken C1–N2, N3–H4; formed C1–N3, N2–H4
barrier: 26.8 ± 0.9 kcal/mol
reaction energy: -51.4 ± 0.8 kcal/mol

reactant: CC([PH:3]C)=[C:4]=N.N1C2N1[C:2]2=[O:1]
product: C/C(=[P:3]\C)[C:4](=N)[O:1][C@H:2]1[C@H]2NN21
bonds: broken P3–H5; formed O1–C4, C2–H5
barrier: 27.0 ± 0.8 kcal/mol
reaction energy: -22.1 ± 0.8 kcal/mol

reactant: CP[C:4](C)=[C:5]=N.N1[CH:2]2C(=[O:1])[N:3]12
product: CP[CH:4](C)[C:5](=N)[O:1]C1=[N:3]N[C:2]1
bonds: broken C2–N3, C2–H6; formed O1–C5, H6–C4
barrier: 46.0 ± 0.8 kcal/mol
reaction energy: 22.8 ± 0.8 kcal/mol

reactant: NC/C=C\[BH2:3].NO[C@@H:1]1C[C@@H:2]1F
product: NC/C=C\[B:3]1[C@H:1](ON)C[C@@H:2]1F.[H:4][H:5]
bonds: broken C1–C2, B3–H4, B3–H5; formed C1–B3, C2–B3, H4–H5
barrier: 33.6 ± 0.8 kcal/mol
reaction energy: -9.0 ± 0.8 kcal/mol

reactant: CNC(C=[O:2])=[C:1]=O
product: CNC1=C[O:2][C:1]1=O
bonds: formed C1–O2
barrier: 16.4 ± 0.5 kcal/mol
reaction energy: 11.7 ± 0.5 kcal/mol

reactant: O=C[C:3](=C=[O:4])[NH:2][CH3:1]
product: O=C[C:3]#C[OH:4].[CH2:1]=[NH:2]
bonds: broken C1–H5, N2–C3; formed O4–H5
barrier: 72.0 ± 0.5 kcal/mol
reaction energy: 50.9 ± 0.5 kcal/mol

reactant: NCC(C=O)[NH2:3].O=[C:1]1[C@H]2C[C@@H:2]1S2
product: NC[C@H](C=O)[NH:3][C:1](=O)[C@H]1C[CH2:2]S1
bonds: broken C1–C2, N3–H4; formed C1–N3, C2–H4
barrier: 40.0 ± 0.8 kcal/mol
reaction energy: -58.2 ± 0.8 kcal/mol

reactant: N[C:4]#C[C:3]1([N:2]=[NH:1])CCC1
product: N[CH:4]=C=[C:3]1CCC1.[N:1]#[N:2]
bonds: broken N1–H5, N2–C3; formed C4–H5
barrier: 10.9 ± 0.6 kcal/mol
reaction energy: -53.7 ± 0.6 kcal/mol

reactant: C(#[C:3]C1([N:2]=[NH:1])CCC1)[NH2:4]
product: C(=[C:3]1C2(CCC2)[N:2]1[NH2:1])=[NH:4]
bonds: broken N4–H5; formed N1–H5, N2–C3
barrier: 51.0 ± 0.6 kcal/mol
reaction energy: 17.7 ± 0.6 kcal/mol

reactant: N=NC1([C:1]#C[NH2:2])CCC1
product: N=NC1([CH:1]=C=[NH:2])CCC1
bonds: broken N2–H3; formed C1–H3
barrier: 75.7 ± 0.6 kcal/mol
reaction energy: -12.9 ± 0.6 kcal/mol